Easiest reactions found, calculated (gas phase, no zero-point energy; reactants and products apart; closed-shell steps only; from a machine-learned potential)

Reactant: C1=C(C2CC2)C1.C=CC(=C)OC
Product: COC1=CC[C@@H]2C[C@]2(C2CC2)C1
Barrier: 18.8 ± 0.5 kcal/mol
Reaction energy: -67.3 ± 0.5 kcal/mol

Reactant: C1=C(C2CC2)C1.C=CC(=C)OC
Product: COC1=CC[C@@]2(C3CC3)C[C@H]2C1
Barrier: 21.9 ± 0.5 kcal/mol
Reaction energy: -67.3 ± 0.5 kcal/mol


Reactant: CC#CC#CCCl
Product: ClCC#CC1=CC1
Barrier: 75.8 ± 0.5 kcal/mol
Reaction energy: 24.9 ± 0.5 kcal/mol

Reactant: CC#CC#CCCl
Product: C=C=C=C=CCCl
Barrier: 81.7 ± 0.5 kcal/mol
Reaction energy: 8.9 ± 0.5 kcal/mol


Reactant: N.NC1=CC1
Product: [CH2-]/C(N)=C\[NH3+]
Barrier: 36.6 ± 2.0 kcal/mol
Reaction energy: 5.4 ± 0.3 kcal/mol


Reactant: CC(=S)CC1N=CCO1
Product: C=C(C)SC1COC=N1
Barrier: 29.1 ± 0.6 kcal/mol
Reaction energy: -0.6 ± 0.6 kcal/mol

Reactant: CC(=S)CC1N=CCO1
Product: C=C1C[C@@H]2N[C@@H](CO2)S1
Barrier: 38.0 ± 0.7 kcal/mol
Reaction energy: -4.8 ± 0.7 kcal/mol

Reactant: CC(=S)CC1N=CCO1
Product: CC(=S)/C=C/N=C\CO
Barrier: 54.8 ± 0.6 kcal/mol
Reaction energy: 14.4 ± 0.6 kcal/mol

Reactant: CC(=S)CC1N=CCO1
Product: C=C(S)CC1N=CCO1
Barrier: 59.9 ± 0.6 kcal/mol
Reaction energy: 5.3 ± 0.6 kcal/mol

Reactant: CC(=S)CC1N=CCO1
Product: CC(=S)C/C=N\CC=O
Barrier: 60.1 ± 0.6 kcal/mol
Reaction energy: 9.7 ± 0.6 kcal/mol

Reactant: CC(=S)CC1N=CCO1
Product: CC(C)=S.c1cocn1
Barrier: 64.8 ± 0.6 kcal/mol
Reaction energy: 3.5 ± 0.6 kcal/mol


Reactant: CS.OCC1=CC1
Product: CSC1(CO)CC1
Barrier: 35.1 ± 2.1 kcal/mol
Reaction energy: -51.6 ± 0.5 kcal/mol

Reactant: CS.OCC1=CC1
Product: CS[C@@H]1C[C@H]1CO
Barrier: 38.9 ± 2.1 kcal/mol
Reaction energy: -49.3 ± 0.5 kcal/mol


Reactant: C/[B-](C#[O+])=C\F.OC/N=C1/CN1
Product: CB1/C(=N\CO)CNC(=O)C1F
Barrier: 14.9 ± 0.9 kcal/mol
Reaction energy: -68.5 ± 0.8 kcal/mol


Reactant: C=CCC1=CC1.O=CO
Product: C=CCC1(OC=O)CC1
Barrier: 22.9 ± 0.4 kcal/mol
Reaction energy: -38.4 ± 0.4 kcal/mol

Reactant: C=CCC1=CC1.O=CO
Product: C=CCC1=CC1C(O)O
Barrier: 37.4 ± 0.4 kcal/mol
Reaction energy: -3.5 ± 0.4 kcal/mol

Reactant: C=CCC1=CC1.O=CO
Product: C=CCC1(C(O)O)C=C1
Barrier: 44.1 ± 0.4 kcal/mol
Reaction energy: -1.6 ± 0.4 kcal/mol

Reactant: C=CCC1=CC1.O=CO
Product: C=CCC1(OCO)C=C1
Barrier: 47.2 ± 0.4 kcal/mol
Reaction energy: 7.7 ± 0.4 kcal/mol

Reactant: C=CCC1=CC1.O=CO
Product: O=COCCCC1=CC1
Barrier: 54.2 ± 0.4 kcal/mol
Reaction energy: -16.4 ± 0.4 kcal/mol

Reactant: C=CCC1=CC1.O=CO
Product: OCOC/C=C\C1=CC1
Barrier: 57.2 ± 0.4 kcal/mol
Reaction energy: 6.7 ± 0.4 kcal/mol


Reactant: Clc1ccc(C2=CC2)cc1.O=CO
Product: O=CO[C@@H]1C[C@H]1c1ccc(Cl)cc1
Barrier: 28.2 ± 0.9 kcal/mol
Reaction energy: -34.8 ± 0.9 kcal/mol

Reactant: Clc1ccc(C2=CC2)cc1.O=CO
Product: OCOC1C=C1c1ccc(Cl)cc1
Barrier: 45.3 ± 0.9 kcal/mol
Reaction energy: 6.8 ± 0.9 kcal/mol

Reactant: Clc1ccc(C2=CC2)cc1.O=CO
Product: O=COC1(Cl)C=CC(C2=CC2)=CC1
Barrier: 54.5 ± 0.9 kcal/mol
Reaction energy: 21.2 ± 0.9 kcal/mol

Reactant: Clc1ccc(C2=CC2)cc1.O=CO
Product: O=COC1(C2=CC2)C=CC(Cl)=CC1
Barrier: 55.0 ± 0.9 kcal/mol
Reaction energy: 25.1 ± 0.9 kcal/mol

Reactant: Clc1ccc(C2=CC2)cc1.O=CO
Product: O=CO[C@@H]1C=C(Cl)C=C[C@H]1C1=CC1
Barrier: 56.4 ± 0.9 kcal/mol
Reaction energy: 23.8 ± 0.9 kcal/mol

Reactant: Clc1ccc(C2=CC2)cc1.O=CO
Product: O=C(O)C1C=C(Cl)CC=C1C1=CC1
Barrier: 60.0 ± 0.9 kcal/mol
Reaction energy: 4.8 ± 0.9 kcal/mol

Reactant: Clc1ccc(C2=CC2)cc1.O=CO
Product: O=C(O)[C@]1(Cl)C=C[C@@H](C2=CC2)C=C1
Barrier: 64.2 ± 0.9 kcal/mol
Reaction energy: 14.9 ± 0.9 kcal/mol

Reactant: Clc1ccc(C2=CC2)cc1.O=CO
Product: O=C(O)C1C/C1=C1/C=CC(Cl)=CC1
Barrier: 67.5 ± 0.9 kcal/mol
Reaction energy: -12.4 ± 0.9 kcal/mol